Isomers, calculated energies in kcal/mol (gas phase, electronic energies; best shapes found; from a machine-learned potential, ±0.4 kcal/mol)

CC#CC(=O)CCC(C)=O < CC=C=CO/C=C/C(C)=O < C=C=C=CC(O)CC(C)=O < CC#C[C@H]1O[C@H]1CC(C)=O < CC#C[C@H]1O[C@H]1/C=C(/C)O
0.0, 23.4, 24.5, 26.4, 31.8